Computed reactions, easiest found (gas phase, electronic energies; reactants and products apart; from a machine-learned potential)

CC(O)(S)C1=CCSS1

| product | barrier (kJ/mol) | reaction energy (kJ/mol) |
|---|---|---|
| CC(=S)C1=CCSS1.O | 157 ± 3 | 29 ± 3 |
| CC(=O)C1=CCSS1.S | 181 ± 3 | 27 ± 3 |
| C[C@]1(O)S[C@@]12CCSS2 | 186 ± 3 | -16 ± 3 |
| C[C@](O)(S)C(=S)[C@H]1CS1 | 235 ± 9 | 58 ± 3 |
| C=C(O)C1=CCSS1.S | 255 ± 3 | 71 ± 3 |
| CC(O)(S)C(=S)CC=S | 283 ± 9 | 74 ± 3 |
| CC(O)(S)C(=S)/C=C\S | 299 ± 3 | 45 ± 3 |

* * *

C=C1OC1(CC)CCl

| product | barrier (kJ/mol) | reaction energy (kJ/mol) |
|---|---|---|
| CCC1(CCl)CC1=O | 124 ± 9 | -26 ± 2 |
| C=C(O)C1(CCl)CC1 | 200 ± 2 | -55 ± 2 |
| C=C(O)/C(=C/C)CCl | 215 ± 2 | -87 ± 2 |
| C=C(Cl)OC(=C)CC | 305 ± 2 | -39 ± 2 |

* * *

CNSS.NCC=O

| product | barrier (kJ/mol) | reaction energy (kJ/mol) |
|---|---|---|
| CN(SS)C(O)CN | 136 ± 2 | -70 ± 2 |
| CNSOC(S)CN | 210 ± 2 | 5 ± 2 |

* * *

C=C(C)OC#COC

| product | barrier (kJ/mol) | reaction energy (kJ/mol) |
|---|---|---|
| COC1=[C-][O+]=C(C)C1 | 145 ± 1 | 22 ± 1 |
| C#CC.COC=C=O | 185 ± 1 | 9 ± 2 |
| C=C=C.COC=C=O | 199 ± 1 | 15 ± 2 |
| C=C(C)OC(C)=C=O | 204 ± 8 | -188 ± 2 |
| C=C1CC(OC)[C]O1 | 227 ± 1 | -17 ± 1 |